Isomers, calculated energies in eV (electronic energies, gas phase; best shapes found; ±0.02 eV)

CC1=CCC(F)CCO1  0.00
CC#CCC(F)CCO  1.04
C/C(F)=C1\CC1CCO  1.32

CC(=C=CBr)CC=N  0.00
CC1=C=C(Br)NCC1  0.39
C/N=C(/Br)C1=C(C)C1  0.72
CC1=CC[NH2+]C(Br)=[C-]1  1.61